Computed reactions and their energies (gas phase, electronic energies; reactants and products apart; machine-learned potential, ±0.6 kcal/mol)

CC(=N)C([CH3:1])=[O:2].CN(C)[CH:4]=[CH2:3] → CC(=N)C(=[CH2:1])[O:2][CH2:3][CH2:4]N(C)C (addition): broken C1–H5; formed O2–C3, H5–C4; reaction energy +2.1 kcal/mol

CN(C)[CH:4]=[CH2:3].C[C:1](=N)[C:2](C)=O → CN(C)[CH:4]([C:2](C)=O)[CH2:3][C:1](C)=N (two become one): broken C1–C2; formed C1–C3, C2–C4; reaction energy -20.8 kcal/mol

CC(=O)C(C)=[NH:1].CN(C)[CH:3]=[CH2:2] → CC(=O)/C(C)=[N:1]/[CH2:2][CH2:3]N(C)C (addition): broken N1–H4; formed N1–C2, H4–C3; reaction energy -14.0 kcal/mol

CC(=N)[CH2:1]C#[N:2].CN(C)[CH:4]=[CH2:3] → CC(=N)[CH:1]=C=[N:2][CH:4](N(C)C)[CH3:3] (addition): broken C1–H5; formed N2–C4, H5–C3; reaction energy +1.0 kcal/mol

CC(=N)[CH2:1]C#[N:2].CN(C)[CH:4]=[CH2:3] → CC(=N)[CH:1]=C=[N:2][CH2:3][CH2:4]N(C)C (addition): broken C1–H5; formed N2–C3, H5–C4; reaction energy +7.6 kcal/mol

CN(C)[CH:4]=[CH2:3].[SiH3][CH2:1]C=[NH:2] → CN(C)[CH2:4][CH2:3][NH:2]/C=[CH:1]\[SiH3] (addition): broken C1–H5; formed N2–C3, H5–C4; reaction energy -14.2 kcal/mol

C([CH:1]=[NH:2])[SiH3:3].CN(C)[CH:5]=[CH2:4] → CN(C)[CH:5]1[NH:2][CH2:1]C[SiH2:3][CH2:4]1 (two become one): broken Si3–H6; formed C1–H6, N2–C5, Si3–C4; reaction energy -34.3 kcal/mol

C=[CH:2][N:3](C)C.N=CC[SiH3:1] → C=[CH2:2].C[N:3](C)[SiH2:1]CC=N (exchange): broken Si1–H4, C2–N3; formed Si1–N3, H4–C2; reaction energy -16.3 kcal/mol

CN(C)[CH:3]=[CH2:2].N=[CH:1]C[SiH3] → CN(C)[CH2:3][CH2:2][C:1](=N)C[SiH3] (addition): broken C1–H4; formed C1–C2, H4–C3; reaction energy -21.8 kcal/mol

CC(=[O:3])[OH:4].C[CH:1]=[NH:2] → CC([O:3][CH:1](C)[NH2:2])=[O:4] (addition): broken O4–H5; formed C1–O3, N2–H5; reaction energy -17.3 kcal/mol

C[CH:1]=[NH:2].OC([CH3:3])=[O:4] → C[CH:1]([NH2:2])[O:4]C(O)=[CH2:3] (addition): broken C3–H5; formed C1–O4, N2–H5; reaction energy +9.4 kcal/mol

C([CH3:1])=[NH:2].C[C:3](O)=[O:4] → C[C:3](O)([NH:2]C=[CH2:1])[OH:4] (addition): broken C1–H5; formed N2–C3, H5–O4; reaction energy +4.9 kcal/mol

C[C:3](=O)[OH:4].C[CH:1]=[NH:2] → C[CH:1]([NH:2][C:3](C)=O)[OH:4] (two become one): broken C3–O4; formed C1–O4, N2–C3; reaction energy -18.3 kcal/mol

CC(=[O:3])[OH:4].C[CH:1]=[NH:2] → CC([O:3][NH:2][CH2:1]C)=[O:4] (addition): broken O4–H5; formed C1–H5, N2–O3; reaction energy +23.9 kcal/mol

CC(=[O:3])[OH:4].N#CCC[CH:1]=[NH:2] → CC([O:3][CH:1](CCC#N)[NH2:2])=[O:4] (addition): broken O4–H5; formed C1–O3, N2–H5; reaction energy -16.4 kcal/mol

CC(=[O:3])[OH:4].N=CCC[C:1]#[N:2] → CC([O:3][C:1](CCC=N)=[NH:2])=[O:4] (addition): broken O4–H5; formed C1–O3, N2–H5; reaction energy -0.2 kcal/mol

C[C:2](O)=[O:3].N#CCCC=[NH:1] → C[C:2](O)(/[N:1]=C/CCC#N)[OH:3] (addition): broken N1–H4; formed N1–C2, H4–O3; reaction energy +0.6 kcal/mol

N=CCC[C:1]#[N:2].OC([CH3:3])=[O:4] → N=CCC[C:1](=[NH:2])[O:4]C(O)=[CH2:3] (addition): broken C3–H5; formed C1–O4, N2–H5; reaction energy +24.7 kcal/mol

C[C:3](O)=[O:4].N=CC[CH2:1]C#[N:2] → C[C:3](O)([N:2]=C=[CH:1]CC=N)[OH:4] (addition): broken C1–H5; formed N2–C3, H5–O4; reaction energy +30.0 kcal/mol

CC(=[O:3])[OH:4].N=CCc1c[cH:1][cH:2]s1 → CC([O:3][CH:1]1C=C(CC=N)S[CH2:2]1)=[O:4] (addition): broken O4–H5; formed C1–O3, C2–H5; reaction energy +3.9 kcal/mol

CC(=[O:4])[OH:5].c1csc([CH2:2][CH:1]=[NH:3])c1 → CC([OH:4])=[O:5].[CH:1]#[N:3].c1csc([CH3:2])c1 (loss of hydrogen cyanide): broken C1–C2, N3–H6, O5–H7; formed C2–H7, H6–O4; reaction energy +7.8 kcal/mol

CC(=[O:3])[OH:4].NC[CH:1]=[NH:2] → CC([O:3][CH:1](CN)[NH2:2])=[O:4] (addition): broken O4–H5; formed C1–O3, N2–H5; reaction energy -17.1 kcal/mol

NC[CH:1]=[NH:2].OC([CH3:3])=[O:4] → NC[CH:1]([NH2:2])[O:4]C(O)=[CH2:3] (addition): broken C3–H5; formed C1–O4, N2–H5; reaction energy +8.6 kcal/mol

C[C:2](O)=[O:3].NCC=[NH:1] → C[C:2](O)(/[N:1]=C/CN)[OH:3] (addition): broken N1–H4; formed N1–C2, H4–O3; reaction energy +0.4 kcal/mol

C[C:2](=O)[OH:3].NCC=[NH:1] → C[C:2](=O)/[N:1]=C/CN.[OH2:3] (exchange): broken N1–H4, C2–O3; formed N1–C2, H4–O3; reaction energy +6.3 kcal/mol

CC(=[O:3])[OH:4].N=CCC[C:1]#[CH:2] → CC([O:3][C:1](CCC=N)=[CH2:2])=[O:4] (addition): broken O4–H5; formed C1–O3, C2–H5; reaction energy -26.4 kcal/mol

C[C:3](O)=[O:4].c1csc(C([CH3:1])=[NH:2])c1 → C[C:3](O)([NH:2]C(c1cccs1)=[CH2:1])[OH:4] (addition): broken C1–H5; formed N2–C3, H5–O4; reaction energy +9.2 kcal/mol

CC(=N)[c:1]1scc[cH:2]1.CC(=[O:3])[OH:4] → CC(=N)[C@@H:1]1SC=C[C@H:2]1[O:3]C(C)=[O:4] (addition): broken O4–H5; formed C1–H5, C2–O3; reaction energy +8.7 kcal/mol

CC(=N)c1c[cH:1][cH:2]s1.CC(=[O:3])[OH:4] → CC(=N)C1=C[CH2:1][CH:2]([O:3]C(C)=[O:4])S1 (addition): broken O4–H5; formed C1–H5, C2–O3; reaction energy +5.8 kcal/mol

CC(=N)[c:1]1scc[cH:2]1.CC(=[O:3])[OH:4] → CC(=N)[C:1]1([O:3]C(C)=[O:4])SC=C[CH2:2]1 (addition): broken O4–H5; formed C1–O3, C2–H5; reaction energy +10.7 kcal/mol

CC(=N)[c:1]1cc[cH:2]s1.C[C:3](O)=[O:4] → CC(=N)[C@@:1]12C=C[C@@H:2](S1)[O:4][C@:3]2(C)O ([4+2] cycloaddition): formed C1–C3, C2–O4; reaction energy +32.2 kcal/mol

CC(=[O:3])[OH:4].C[C:1](C)=[NH:2] → CC([O:3][C:1](C)(C)[NH2:2])=[O:4] (addition): broken O4–H5; formed C1–O3, N2–H5; reaction energy -14.5 kcal/mol

C[C:1](C)=[NH:2].O=C(O)[CH3:3] → C[C:1](C)([NH2:2])[CH2:3]C(=O)O (addition): broken C3–H4; formed C1–C3, N2–H4; reaction energy -16.2 kcal/mol

N=C[CH2:1][N+:2](=O)[O-:3].[NH3:4] → N=C[CH2:1][NH2:4].O=[N:2][OH:3] (exchange): broken C1–N2, N4–H5; formed C1–N4, O3–H5; reaction energy +0.7 kcal/mol

O=[N+]([O-])C[CH:1]=[NH:2].[NH3:3] → O=[N+]([O-])C[CH:1]([NH2:2])[NH2:3] (addition): broken N3–H4; formed C1–N3, N2–H4; reaction energy -16.9 kcal/mol

C[C:1](C1CCC1)=[NH:2].[NH3:3] → C[C:1](C1CCC1)([NH2:2])[NH2:3] (addition): broken N3–H4; formed C1–N3, N2–H4; reaction energy -10.9 kcal/mol

N=[C:1](C1CCC1)[CH3:2].[NH3:3] → N=[C:1](C1CCC1)[NH2:3].[CH4:2] (exchange): broken C1–C2, N3–H4; formed C1–N3, C2–H4; reaction energy -4.9 kcal/mol

C[C:1](=N)[CH:2]1CCC1.[NH3:3] → C1C[CH2:2]C1.C[C:1](=N)[NH2:3] (exchange): broken C1–C2, N3–H4; formed C1–N3, C2–H4; reaction energy -0.5 kcal/mol